Loss of propene, calculated reaction energy (electronic energies, gas phase; products apart; closed-shell steps only)

reaction energy in kcal/mol
C=C[C@H](C(C)C)[C@@H](F)Br | C/C=C/C(F)Br.C=CC | 22.9 ± 0.6
C=CCC1CO1 | C1=CO1.C=CC | 76.1 ± 0.2
CCCP(F)OC(C)C | C=CC.CCCP(O)F | 17.9 ± 0.6
CCCN(C)C(C)(F)CC | C=CC.CCC(C)(F)NC | 15.2 ± 0.7
C=C(Br)C(=S)CC(C)C | C=C(S)C(=C)Br.C=CC | 29.6 ± 0.6
C=CCCC(C)OC=C | C=CC.C=COC(=C)C | 20.1 ± 0.4
CC(N)=C=CC(C)C | C#CC(C)N.C=CC | 30.8 ± 0.6
CCCOC(=O)CNC | C=CC.CNCC(=O)O | 15.5 ± 0.6
CCC(N)/N=C(\O)OC(C)C | C=CC.CCC(N)NC(=O)O | 2.1 ± 0.8
CCCCN=C=O | C=CC.C=NC=O | 45.2 ± 0.5
CCCOC1CCN1 | C=CC.OC1CCN1 | 12.9 ± 0.6
CC(CC(C)C)=C(O)O | C=C(C)C(O)O.C=CC | 27.5 ± 0.4